Easiest reactions found, calculated (gas phase, no zero-point energy; relative to separate molecules; closed-shell steps only)

C=C1CCCN1.FNC1C=C1
  FN[C@@H]1C[C@H]1CC1=NCCC1   Ea = 0.56 ± 0.03 eV   energy change -2.46 ± 0.03 eV
  FN[C@@H]1C[C@@H]1CC1=NCCC1   Ea = 0.57 ± 0.03 eV   energy change -2.52 ± 0.03 eV
  FN[C@@H]1C=C1C[C@H]1CCCN1   Ea = 3.82 ± 0.04 eV   energy change -1.03 ± 0.03 eV

---

C[C@@H]1OC(=O)[C@@H](CF)C1=S
  CC1OC(=O)C(CF)=C1S   Ea = 2.27 ± 0.03 eV   energy change -0.20 ± 0.03 eV
  CC(O)C(=S)C(=C=O)CF   Ea = 2.97 ± 0.03 eV   energy change +0.99 ± 0.03 eV
  C=CC(=S)C(CF)C(=O)O   Ea = 3.00 ± 0.03 eV   energy change +0.47 ± 0.03 eV
  C/C=C1\SOC(=O)C1CF   Ea = 3.21 ± 0.09 eV   energy change +0.68 ± 0.03 eV
  CC(=O)C(=S)C(C=O)CF   Ea = 3.49 ± 0.03 eV   energy change +0.92 ± 0.03 eV
  C[C@@H]1O[C@]2(O)[C@H](C1=S)[C@@H]2F   Ea = 3.79 ± 0.03 eV   energy change +1.66 ± 0.03 eV

---

O=C=C=CNO.O[C@@H]1[C@@H]2CS[C@H]12
  O=C1SC[C@H]2[C@@H](O)[C@H]2/C1=C\NO   Ea = 2.77 ± 0.09 eV   energy change -2.59 ± 0.04 eV